Isomers, calculated energies in kcal/mol (gas phase, electronic energies; best shapes found)

C=C1CC(=C)C(F)CC1=O < C=C1CC(=C)C(F)C=C1O < C=C1C[C@@]2(C)C(=O)[C@H]2[C@@H]1F
0.0, 5.6 ± 0.7, 24.1 ± 0.7

CC(=O)OC1(C)CC1 < CC(=O)CC1(O)CC1 < CC1(O)CC2(CC2)O1
0.0, 8.9 ± 0.3, 25.4 ± 0.3